Calculated barriers (electronic energies, gas phase; closed-shell steps only)

Start: CC[C@@H]1C[C@@]1(F)N(C)C

| product | barrier (kcal/mol) |
|---|---|
| CC/C=C(\CF)N(C)C | 67.5 ± 0.7 |
| CCC/C=C(\F)N(C)C | 73.0 ± 2.1 |
| C=C(CC)C(F)N(C)C | 75.8 ± 0.6 |
| CC/C=C/C(F)N(C)C | 80.2 ± 0.6 |

* * *

Start: CCN/C(=N\C)OCC

| product | barrier (kcal/mol) |
|---|---|
| C=C.CCNC(=O)NC | 45.7 ± 0.6 |

* * *

Start: COC(C)C#CC(C)C

| product | barrier (kcal/mol) |
|---|---|
| C=O.CC=C=CC(C)C | 48.6 ± 0.4 |
| COC1=C(C(C)C)C1C | 86.5 ± 2.0 |
| C#CC(C)C.C=COC | 92.1 ± 0.4 |
| CO[C@@H](C)/C=C1/C[C@H]1C | 103.0 ± 0.4 |
| COCCC#CC(C)C | 123.5 ± 0.4 |